Calculated reaction energies (gas phase, no zero-point energy; reactants and products apart; closed-shell steps only)

# CO/C(C)=N/C(C)(O)OC
* CO.CO/C(C)=N/C(C)=O, energy change 4.4 ± 0.7 kcal/mol
* C=O.COC(C)/N=C(/C)O, energy change 16.8 ± 0.7 kcal/mol
* C=O.COC(C)/N=C(\C)O, energy change 19.6 ± 0.7 kcal/mol
* C=C(/N=C(\C)OC)OC.O, energy change 18.3 ± 0.7 kcal/mol
* C.COC(=O)/N=C(\C)OC, energy change -7.0 ± 0.7 kcal/mol

---

# C/N=C(\Cl)C(C)(C)O
* CNC1(Cl)OC1(C)C, energy change 16.2 ± 0.6 kcal/mol
* C=C(C)/C(Cl)=N/C.O, energy change 13.3 ± 0.6 kcal/mol
* C.C/N=C(\Cl)C(C)=O, energy change 11.1 ± 0.6 kcal/mol

---

# CB1CC12CC2.NC(S)CO
* CC[C@@]1([C@@](N)(S)CO)CB1C, energy change -33.3 ± 0.8 kcal/mol

---

# CC(C=N)C=O.C[C@@]12CC[C@@H]1N2
* C[C@@H](C=N)[C@@H](O)N1[C@H]2CC[C@]21C, energy change -14.3 ± 0.8 kcal/mol

---

# N=C1CC(O)O1
* NC(=O)CC=O, energy change -25.0 ± 0.4 kcal/mol
* C=CO.N=C=O, energy change -0.2 ± 0.4 kcal/mol
* N=C(O)CC=O, energy change -12.0 ± 0.4 kcal/mol
* C=C=N.O=CO, energy change 12.4 ± 0.4 kcal/mol
* CC(=N)OC=O, energy change -15.5 ± 0.4 kcal/mol

---

# O[C@@H]1C[C@]1(S)Br
* Br.C=C(S)C=O, energy change -6.3 ± 0.5 kcal/mol
* Br.OC1CC1=S, energy change 26.4 ± 0.5 kcal/mol
* OCCC(=S)Br, energy change -13.1 ± 0.4 kcal/mol
* CC(O)C(=S)Br, energy change -17.3 ± 0.4 kcal/mol
* C[C@@]1(Br)S[C@@H]1O, energy change -16.0 ± 0.4 kcal/mol

---

# C=C(Cl)OC#CNN
* N[NH+]1[C-]=C1CC(=O)Cl, energy change 0.9 ± 0.6 kcal/mol
* C#CCl.NNC=C=O, energy change 6.5 ± 0.6 kcal/mol

---

# CC=C=CC(C)C(C)C
* C/C=C/[C@@H]1[C@H](C)C1(C)C, energy change -6.7 ± 0.4 kcal/mol
* C#CCC.CC=C(C)C, energy change 23.1 ± 0.4 kcal/mol
* C#CC(C)C(C)(C)CC, energy change 1.7 ± 0.4 kcal/mol

---

# O=C=C(Cl)/N=C1\CN1
* N=C1CC(=O)C(Cl)=N1, energy change -61.1 ± 0.6 kcal/mol
* N=C(CCl)N=C=C=O, energy change -8.1 ± 0.6 kcal/mol
* O=C=C(Cl)NC1=NC1, energy change 0.1 ± 0.6 kcal/mol
* O=C/C(Cl)=N\C1=CN1, energy change 24.1 ± 0.6 kcal/mol

---

# SC12CN1CN2
* C=NCC(=N)S, energy change -31.1 ± 0.4 kcal/mol
* C=NCC(N)=S, energy change -43.8 ± 0.4 kcal/mol
* S=C1CNCN1, energy change -51.5 ± 0.4 kcal/mol
* [CH2-][N+]1=C(S)NC1, energy change 19.1 ± 0.4 kcal/mol

---

# C[C@@H]1[C@H]2CC[C@]1(C)CO2
* C[C@@H]1CCC[C@]1(C)C=O, energy change -2.9 ± 0.4 kcal/mol
* CCC1(C)CC=COC1, energy change 7.7 ± 0.4 kcal/mol

---

# C#C[C@@H](C=O)[C@@H]1CN1
* C#C/C=C/O.C1=NC1, energy change 35.9 ± 0.6 kcal/mol
* C1=NC1.C=C=CC=O, energy change 26.4 ± 0.6 kcal/mol
* c1cc(C2CN2)co1, energy change -34.6 ± 0.6 kcal/mol
* C#C[C@H]1[C@H](O)N2C[C@@H]12, energy change 10.8 ± 0.6 kcal/mol
* N=CCC=C=CC=O, energy change -22.5 ± 0.6 kcal/mol
* C1=COCC=1C1CN1, energy change 26.3 ± 0.6 kcal/mol
* C#C/C(=C\O)C1CN1, energy change -1.2 ± 0.6 kcal/mol
* C1=CN1.C=C=CC=O, energy change 59.8 ± 0.6 kcal/mol